Calculated barriers (gas phase, electronic energies; relative to separate molecules; closed-shell steps only; machine-learned potential)

# CC[C@@H](C#N)[C@H](C)NC
* C/C=N/C.CCC=C=N, barrier 52.8 ± 0.6 kcal/mol
* C=C.CNC(C)C=C=N, barrier 74.8 ± 0.6 kcal/mol
* CC[C@H]1C(=N)N(C)[C@H]1C, barrier 84.4 ± 0.6 kcal/mol
* CC[C@H]1[C]NN(C)[C@H]1C, barrier 86.0 ± 0.6 kcal/mol
* CC[C@H]1C(=N)C[C@@H]1NC, barrier 106.3 ± 0.7 kcal/mol
* C.CCC(C#N)/C=N\C, barrier 107.7 ± 0.6 kcal/mol

* * *

# CN1[C@@H]2C[C@H]1N(CO)C[C@H]2Cl
* C=O.CN1[C@@H]2C[C@H]1NC[C@H]2Cl, barrier 47.5 ± 0.8 kcal/mol
* C=CN(CO)CC(Cl)/C=N/C, barrier 66.5 ± 2.1 kcal/mol
* CN1C2CC1[NH+](CO)C[C-]2Cl, barrier 89.1 ± 0.8 kcal/mol

* * *

# C/C=C(/C)C(O)CCCl
* C=CC(O)/C(C)=C\C.Cl, barrier 62.0 ± 0.6 kcal/mol
* CC[C@@]1(C)O[C@@H]1CCCl, barrier 68.5 ± 0.6 kcal/mol
* C/C=C(C)\C=C\CCl.O, barrier 71.5 ± 0.6 kcal/mol
* C=C/C(C)=C/O.CCCl, barrier 76.3 ± 0.7 kcal/mol
* C=C1[C@H](C)CC[C@@H]1O.Cl, barrier 77.1 ± 0.6 kcal/mol

* * *

# CC(C)=COCC#N
* C=C=NC(C)(C)C=O, barrier 38.8 ± 0.6 kcal/mol
* C=C=N.CC(C)=C=O, barrier 70.1 ± 0.6 kcal/mol

* * *

# C=C(Cl)C=C=O.CC1=C(S)PC1
* CC1=C(SC(=O)/C=C(\C)Cl)PC1, barrier 21.0 ± 0.9 kcal/mol
* C[C@@]12CP[C@]1(S)C(=O)C=C(Cl)C2, barrier 21.5 ± 0.8 kcal/mol
* C[C@@]12CP[C@]1(S)CC(Cl)=CC2=O, barrier 25.3 ± 0.9 kcal/mol
* C[C@@](Cl)(C=C=O)[C@]1(C)CP=C1S, barrier 26.0 ± 2.2 kcal/mol
* C[C@@]1(C[C@@H](Cl)C=C=O)CP=C1S, barrier 26.4 ± 0.8 kcal/mol
* C=C(Cl)[C@@H](C=O)[C@]1(C)CP=C1S, barrier 29.4 ± 2.2 kcal/mol
* C=C(Cl)[C@@H](C=O)[C@@]1(C)CPC1=S, barrier 37.1 ± 2.2 kcal/mol
* C=C(Cl)CC(=O)C1(S)PCC1=C, barrier 44.4 ± 0.8 kcal/mol

* * *

# C=CCC(S)(SC)C(O)O
* C=CCC(=S)C(O)O.CS, barrier 33.5 ± 0.7 kcal/mol
* C=CCC(S)(C=O)SC.O, barrier 47.7 ± 0.7 kcal/mol
* CS[C@@]1(S)C[C@H](C)O[C@H]1O, barrier 60.1 ± 0.7 kcal/mol

* * *

# C#C[C@@H](C)CC[C@@H](F)Br
* C=C=CC.C=CC(F)Br, barrier 58.1 ± 0.6 kcal/mol

* * *

# C/C=C(/C)OCCO
* C=CO.CCC(C)=O, barrier 49.7 ± 0.3 kcal/mol
* CC(=O)C(C)CCO, barrier 72.7 ± 0.3 kcal/mol
* C[C@@H]1OCCO[C@@H]1C, barrier 74.2 ± 0.3 kcal/mol
* C=CO/C(C)=C\C.O, barrier 75.9 ± 0.3 kcal/mol
* C=C=CC.OCCO, barrier 80.9 ± 0.3 kcal/mol